[R]C=C with phosphaethene (addition): calculated barriers for 9 substituents R (gas phase, no zero-point energy; relative to separate molecules; lowest routes found; from a machine-learned potential)

R = tert-butyl: C=CC(C)(C)C.C=P → C=PCCC(C)(C)C

| R | barrier (kcal/mol) | reaction energy (kcal/mol) |
|---|---|---|
| 4-chlorophenyl | 24.8 ± 0.8 | -25.5 ± 0.8 |
| formyl | 25.9 ± 0.4 | -25.4 ± 0.4 |
| hydroxymethyl | 26.2 ± 0.4 | -28.2 ± 0.4 |
| dihydroxyboryl | 26.7 ± 0.5 | -23.6 ± 0.5 |
| bromo | 27.9 ± 0.4 | -30.0 ± 0.3 |
| difluoromethyl | 28.8 ± 0.6 | -29.7 ± 0.5 |
| tert-butyl | 29.9 ± 0.6 | -27.2 ± 0.6 |
| cyclopropyl | 30.2 ± 0.5 | -26.4 ± 0.5 |
| benzyl | 31.0 ± 0.8 | -28.4 ± 0.8 |